Isomers by computed energy, kcal/mol (gas phase, no zero-point energy; best shapes found; ±0.7 kcal/mol)

| isomer | energy |
|---|---|
| C/N=C(/Cl)C1(CCN)CC1 | 0 |
| CCC1=CCNN(C)C1Cl | 1 |
| C=NC(Cl)C1(CCN)CC1 | 3 |
| CN1NCCC2(CC2)C1Cl | 3 |
| C=NN(C)C(Cl)C1(C)CC1 | 17 |

| isomer | energy |
|---|---|
| CO/C(C=O)=C(/N)NS | 0 |
| COC(=C\O)/C(N)=N\S | 8 |
| CO/C(=C\O)C(=N)NS | 8 |
| CO/C(C=O)=C(/N)[NH2+][S-] | 19 |